Computed reactions and their energies (gas phase, no zero-point energy; reactants and products apart; closed-shell steps only; from a machine-learned potential, ±3 kJ/mol)

C1C[C:2]1=NN=[CH2:1].ONCCN[NH2:3]>>ONCCN[NH:3][C:2]1(/N=N/[CH3:1])CC1
broken N3–H4; formed C1–H4, C2–N3
ΔE -139 kJ/mol

CN(C)CC(=[C:1]=O)[CH2:2][S:3][CH2:4]F>>CN(C)CC([CH:1]=O)=[CH2:2].F[CH:4]=[S:3]
broken C2–S3, C4–H5; formed C1–H5
ΔE 66 kJ/mol

CN(C)CC(=[C:1]=O)[CH2:2][S:3][CH2:4][F:5]>>CN(C)CC([C:1](=O)[F:5])=[CH2:2].[S:3]=[CH2:4]
broken C2–S3, C4–F5; formed C1–F5
ΔE 24 kJ/mol

CN(CC(CSCF)=[C:2]=[O:3])[CH3:1]>>CN1CC(CSCF)=[C:2]([OH:3])[CH2:1]1
broken C1–H4; formed C1–C2, O3–H4
ΔE -47 kJ/mol

CN(C)CC(CS[CH2:3]F)=[C:1]=[O:2]>>CN(C)CC1=[C:1]([OH:2])[CH:3](F)SC1
broken C3–H4; formed C1–C3, O2–H4
ΔE -89 kJ/mol

C[C:1]1=[C:2](F)C1F.ClCOC1=[CH:3][CH2:4]1>>C[C:1]1([C@H:3]2C(OCCl)=[CH:4]2)[C@H](F)[C@H:2]1F
broken C4–H5; formed C1–C3, C2–H5
ΔE -179 kJ/mol

CN1C(=[CH2:1])C(F)=C=[C:2]([F:3])[O:4][CH2:5]1>>C[N+](/C(=C(\F)C#[C:2][O-:4])[CH2:1][F:3])=[CH2:5]
broken C2–F3, O4–C5; formed C1–F3
ΔE 36 kJ/mol

C=C1N(C)[CH2:4][O:3][C:2](F)=C=[C:1]1F>>C=C(N(C)[CH:4]=[O:3])[CH:1](F)C#[C:2]F
broken C2–O3, C4–H5; formed C1–H5
ΔE 12 kJ/mol

C=C1C(F)=C=[C:1](F)[O:2][CH2:3]N1C>>C=C(C(F)=C=[CH:1]F)N(C)[CH:3]=[O:2]
broken C1–O2, C3–H4; formed C1–H4
ΔE -56 kJ/mol

CN1C[O:3][C:2](F)=C=C(F)C1=[CH2:1]>>CN1C[O:3][CH2:1]/C1=C(/F)C#[C:2]F
broken C2–O3; formed C1–O3
ΔE 71 kJ/mol

CN1[C@@H]2S[C@@H]2[CH2:3][C@H:1]1[F:2]>>CN1[C@@H]2S[C@@H]2[CH:3]=[CH:1]1.[FH:2]
broken C1–F2, C3–H4; formed F2–H4
ΔE 61 kJ/mol

CN1[C@@H](F)C[C@@H:1]2[S:2][C@H:3]12>>CN1C(F)C[C:1](=[S:2])[CH2:3]1
broken C1–H4, S2–C3; formed C3–H4
ΔE 3 kJ/mol

CN1[C@H](F)C[C@H:1]2[S:2][C@@H:3]12>>CN1C(F)C[C:1]([SH:2])=[CH:3]1
broken C1–H4, S2–C3; formed S2–H4
ΔE 8 kJ/mol

CN1[C@@H](F)C[C@@H:1]2[S:2][C@H:3]12>>CN1C(F)C[CH:1]=[C:3]1[SH:2]
broken C1–S2, C3–H4; formed S2–H4
ΔE 10 kJ/mol

CN1[C@H](F)[CH2:1][C@@H:2]2[C@H]1[S:3]2>>CN1[C@H](F)[CH:1]=[CH:2][C@H]1[SH:3]
broken C1–H4, C2–S3; formed S3–H4
ΔE 28 kJ/mol

C[N:1]1[CH2:2][C:3]1(C)[PH2:4]>>C/[N:1]=[C:3](\C)[CH2:2][PH2:4]
broken N1–C2, C3–P4; formed C2–P4
ΔE -82 kJ/mol

C[C:3]1([PH2:4])C[N:2]1[CH3:1]>>C[CH:3](C[N:2]=[CH2:1])[PH2:4]
broken C1–H5, N2–C3, P4–H6; formed C3–H6, P4–H5
ΔE -56 kJ/mol

C[N:1]1[CH2:2][C:3]1(C)P>>C[NH:1]/[CH:2]=[C:3](/C)P
broken N1–C3, C2–H4; formed N1–H4
ΔE -62 kJ/mol

C[N:1]1C[C:2]1(P)[CH3:3]>>C[NH:1]C[C:2](P)=[CH2:3]
broken N1–C2, C3–H4; formed N1–H4
ΔE -36 kJ/mol

C[C:2]1([PH2:3])CN1[CH3:1]>>C[C-:2]1C[N+]1=[CH2:1].[PH3:3]
broken C1–H4, C2–P3; formed P3–H4
ΔE 268 kJ/mol

C#C[CH:3]([SH:4])[Cl:5].N[NH:1][C]C1=[CH:2]C1>>C#C[CH:3]=[S:4].N[N:1]=C=C1C[CH2:2]1.[ClH:5]
broken N1–H6, C3–Cl5, S4–H7; formed C2–H7, H6–Cl5
ΔE -105 kJ/mol

NC(CF)[CH:3]=[CH2:2].N[C@@H]1[C@H]2O[C@H]2[NH:1]1>>N[C@@H](CF)[CH2:3][CH2:2][N:1]1[C@H](N)[C@H]2O[C@H]21
broken N1–H4; formed N1–C2, H4–C3
ΔE -69 kJ/mol